Calculated reaction energies (gas phase, electronic energies; from a machine-learned potential)

C/[C:3](S[CH:2]=[CH2:1])=C(\C=O)[NH2:4] → C[C@@:3]1(C(C=O)=[NH:4])S[C@@H:2]1[CH3:1] (rearrangement): broken N4–H5; formed C1–H5, C2–C3; reaction energy -2 ± 1 kcal/mol

N/C(C=O)=C(\SC=[CH2:1])[CH3:2] → N/C(=C/[O-])C(/[S+]=C\[CH3:1])=[CH2:2] ([1,5] hydrogen shift): broken C2–H3; formed C1–H3; reaction energy 43 ± 2 kcal/mol

C/C(SC=[CH2:1])=[C:2](/N)C=O → C[C-]1[S+]=C[CH2:1][C:2]1(N)C=O (ring closure (ring of 5)): formed C1–C2; reaction energy 24 ± 1 kcal/mol

C=CS/[C:1](C)=C(/C=O)[NH2:2] → C=CS[CH:1](C)C(C=O)=[NH:2] ([1,3] hydrogen shift): broken N2–H3; formed C1–H3; reaction energy 5 ± 1 kcal/mol